Computed reactant, transition state and product (gas phase, electronic energies; from a machine-learned potential, ±0.7 kcal/mol)

C#C/C(=C\F)N(C)OC → C#C/C(CF)=N/C.C=O (loss of formaldehyde)

17
reactant, positions in Å
C -2.884 0.138 1.213
C -1.827 0.434 0.715
C -0.585 0.769 0.096
C -0.546 1.577 -0.976
F -1.665 2.154 -1.432
N 0.581 0.278 0.717
C 1.837 0.543 0.050
O 0.451 -1.094 1.048
C 0.307 -1.936 -0.092
H -3.812 -0.116 1.662
H 0.338 1.874 -1.513
H 1.869 0.196 -0.990
H 2.009 1.618 0.067
H 2.619 0.052 0.620
H -0.539 -1.628 -0.708
H 1.217 -1.960 -0.695
H 0.119 -2.926 0.314

17
transition state, 31 kcal/mol above the reactant
C -2.848 0.398 1.676
C -1.799 0.521 1.098
C -0.569 0.688 0.379
C -0.614 0.782 -1.013
F -1.787 0.896 -1.628
N 0.568 0.463 1.023
C 1.820 0.766 0.351
O 0.667 -1.525 0.674
C 0.402 -1.776 -0.588
H -3.763 0.284 2.204
H 0.211 1.131 -1.613
H 1.908 0.367 -0.662
H 1.928 1.852 0.310
H 2.624 0.356 0.951
H -0.116 -0.793 -1.075
H 1.269 -1.944 -1.241
H -0.411 -2.493 -0.751

17
product, -30 kcal/mol relative to the reactant
C -2.870 0.105 1.223
C -1.743 0.377 0.880
C -0.403 0.688 0.463
C -0.223 1.275 -0.918
F -1.434 1.467 -1.545
N 0.559 0.425 1.257
C 1.907 0.714 0.788
O 0.881 -1.800 -1.231
C 0.019 -2.531 -0.798
H -3.853 -0.133 1.546
H 0.283 2.240 -0.858
H 2.201 -0.050 0.066
H 1.986 1.690 0.303
H 2.588 0.685 1.633
H 0.375 0.595 -1.527
H -0.221 -3.488 -1.289
H -0.564 -2.284 0.102

Bond lengths, start to saddle to product (Å; atoms in order): N6–O8 1.42, 2.02, 3.35; C9–H15 1.09, 1.21, 3.23; C4–H15 3.22, 1.65, 1.09


CN1OCC1C#CCl → C/N=C\C#CCl.C=O (retro-[2+2] cycloaddition)

14
reactant, positions in Å
C -0.412 1.712 -0.174
N 0.797 0.919 -0.210
O 0.862 0.257 -1.539
C 1.242 -0.972 -0.894
C 0.750 -0.425 0.447
C -0.560 -0.911 0.867
C -1.630 -1.321 1.240
Cl -3.081 -1.877 1.754
H -0.279 2.551 -0.852
H -0.527 2.092 0.841
H -1.300 1.144 -0.459
H 0.714 -1.828 -1.303
H 2.321 -1.120 -0.923
H 1.449 -0.481 1.278

14
transition state, 36 kcal/mol above the reactant
C -0.249 1.838 0.065
N 0.898 1.000 -0.116
O 0.463 -0.465 -2.008
C 1.141 -1.100 -0.983
C 0.722 -0.394 0.302
C -0.614 -0.798 0.747
C -1.706 -1.141 1.124
Cl -3.191 -1.602 1.636
H -0.014 2.848 -0.261
H -0.559 1.849 1.116
H -1.099 1.448 -0.504
H 0.899 -2.169 -1.040
H 2.221 -0.989 -1.116
H 1.436 -0.586 1.110

14
product, -30 kcal/mol relative to the reactant
C -0.528 0.944 -0.474
N 0.489 0.114 0.140
O 1.106 -0.499 -3.051
C 1.951 -0.551 -2.191
C 0.234 -0.466 1.247
C -0.994 -0.387 1.993
C -1.992 -0.363 2.674
Cl -3.346 -0.319 3.583
H -0.133 1.955 -0.559
H -1.470 0.966 0.075
H -0.698 0.580 -1.486
H 2.173 -1.483 -1.652
H 2.547 0.328 -1.908
H 1.011 -1.083 1.686

Changing bonds at start, saddle and product (Å; atoms numbered as listed): N2–O3 1.49, 2.43, 3.31; C4–C5 1.53, 1.53, 3.84